Calculated start, saddle point and product (gas phase, no zero-point energy; from a machine-learned potential, ±3 kJ/mol)

C/C([O-])=C/c1ccc(N)cc1 → C=C(O)[CH-]c1ccc(N)cc1 ([1,3] hydrogen shift)

Start (Å)
C -0.535 -0.835 -1.339
C -0.037 -2.122 -1.543
O 0.754 -2.769 -0.799
C -0.500 -2.839 -2.810
C -0.237 0.024 -0.224
C 0.608 -0.342 0.848
C 0.873 0.533 1.895
C 0.320 1.811 1.936
N 0.565 2.690 3.037
C -0.526 2.189 0.897
C -0.794 1.320 -0.151
H -1.207 -0.431 -2.088
H -1.016 -3.760 -2.528
H 0.376 -3.126 -3.394
H -1.164 -2.232 -3.426
H 1.047 -1.329 0.821
H 1.529 0.215 2.699
H 0.576 3.650 2.724
H 1.466 2.494 3.451
H -0.978 3.175 0.912
H -1.451 1.647 -0.948

Saddle point (Å), 222 kJ/mol above the start
C -0.104 -1.561 -0.714
C -0.518 -1.605 -2.012
O -0.751 -0.538 -2.798
C -0.862 -2.762 -2.890
C 0.117 -0.382 0.101
C -0.006 0.938 -0.375
C 0.200 2.031 0.460
C 0.544 1.868 1.799
N 0.809 2.994 2.632
C 0.685 0.572 2.287
C 0.472 -0.521 1.455
H 0.060 -2.514 -0.226
H -1.463 -3.547 -2.421
H -1.158 -1.406 -3.513
H 0.033 -3.205 -3.337
H -0.270 1.081 -1.412
H 0.097 3.034 0.058
H 0.553 2.806 3.590
H 0.291 3.802 2.319
H 0.962 0.417 3.324
H 0.579 -1.520 1.863

Product (Å), 130 kJ/mol from the start
C -0.050 -1.602 -0.679
C -0.358 -1.775 -2.036
O -0.310 -0.630 -2.828
C -0.702 -2.951 -2.667
C 0.116 -0.410 0.080
C 0.032 0.927 -0.401
C 0.185 2.024 0.438
C 0.435 1.886 1.800
N 0.643 3.027 2.643
C 0.538 0.589 2.302
C 0.383 -0.512 1.475
H 0.013 -2.528 -0.119
H -0.798 -3.867 -2.104
H -0.691 -0.891 -3.669
H -0.742 -3.006 -3.749
H -0.159 1.093 -1.449
H 0.108 3.022 0.013
H 0.310 2.834 3.579
H 0.112 3.815 2.297
H 0.745 0.440 3.357
H 0.464 -1.503 1.908

Changing bonds at start, saddle and product (Å; atoms numbered as listed): C4–H14 1.09, 1.52, 2.29; O3–H14 2.65, 1.20, 0.96